Computed reactions, easiest found (gas phase, electronic energies; products apart; closed-shell steps only)

From C=C(C)/N=C1\N=CC1C#CN
  C#N.C=C(C)N=C=CC#CN   barrier 55.1 ± 0.8 kcal/mol   reaction energy 7.2 ± 0.8 kcal/mol  (retro-[2+2] cycloaddition)
From C/C=C/C(=C\OS)CC
  CC/C(C=O)=C/C(C)S   barrier 28.1 ± 2.1 kcal/mol   reaction energy -26.3 ± 0.6 kcal/mol  ([1,5] shift of a group)
  CC/C=C(\C=[O+]/[S-])CC   barrier 28.9 ± 0.6 kcal/mol   reaction energy 21.8 ± 0.6 kcal/mol  ([1,6] hydrogen shift)
  CC=C=C(C=O)CC.S   barrier 38.5 ± 2.1 kcal/mol   reaction energy 1.1 ± 0.6 kcal/mol  (loss of hydrogen sulfide)
  CCC1=C[C@H](C)[C@@H]1OS   barrier 50.6 ± 0.6 kcal/mol   reaction energy 8.4 ± 0.7 kcal/mol  (ring closure (ring of 4))
  CCC1=COSC(C)C1   barrier 52.1 ± 2.1 kcal/mol   reaction energy -19.9 ± 0.6 kcal/mol
  C/C=C/[C@H](CC)[C@@H]1OS1   barrier 57.1 ± 0.7 kcal/mol   reaction energy 3.3 ± 0.6 kcal/mol
From CC1(C(=O)CN)CC1
  CC1(C2(O)CN2)CC1   barrier 62.8 ± 0.6 kcal/mol   reaction energy 23.9 ± 0.6 kcal/mol
  C=C.CC(=C=O)CN   barrier 83.7 ± 0.6 kcal/mol   reaction energy 29.1 ± 0.6 kcal/mol  (loss of ethylene)
From C[C@H]1CN[C@@]1(Cl)SS
  CC1CNC1=S=S.Cl   barrier 12.0 ± 0.6 kcal/mol   reaction energy 10.3 ± 0.6 kcal/mol  (loss of hydrogen chloride)
  CC1CN=C1Cl.SS   barrier 44.1 ± 0.6 kcal/mol   reaction energy 20.6 ± 0.6 kcal/mol
  C[C@H]1CNS[C@]1(S)Cl   barrier 63.3 ± 0.6 kcal/mol   reaction energy -3.9 ± 0.6 kcal/mol
  C=CC.N=C(Cl)SS   barrier 63.9 ± 2.1 kcal/mol   reaction energy 11.5 ± 0.6 kcal/mol  (retro-[2+2] cycloaddition)